Isomers by computed energy, kJ/mol (gas phase, no zero-point energy; best shapes found; from a machine-learned potential)

O=C1NC1(F)Br < F/C(Br)=C1\NO1 < F[C@]1(Br)[C@H]2ON21
0, 226 ± 2, 249 ± 2

C=C1COC(N)=C1CN < C/C(CO)=C(\C#N)CN < C/C(CO)=C1\CNC1=N < C=C(CO)C(=C=N)CN < CC1(C(=C=N)CN)CO1 < C=C(CO)C1(CN)C=N1 < C/C(CO)=C1/C(=N)C1N
0, 10 ± 3, 57 ± 3, 113 ± 3, 161 ± 3, 192 ± 3, 197 ± 3

CSCC(=O)CP(=O)(O)O < CSC/C(O)=C/P(=O)(O)O < CS/C=C(/O)CP(=O)(O)O < CSCC(=O)C=P(O)(O)O < CSCC(=O)CP(=O)([O-])[OH2+]
0, 23 ± 3, 44 ± 3, 122 ± 3, 126 ± 3

CC1CC/C(=C\C=O)O1 < CC1CC/C(=C/C=O)O1 < O=C1CC=CCC(O)C1 < O=CCC1(O)CC=CC1 < C=CCC/C(O)=C/C=O < O=CCC1=CCCCO1 < CC1CC=C(CC=O)O1 < C=CCCC(=O)CC=O < C=CCCC(=O)/C=C/O < C=CCC/C(O)=C\C=O < C=CCOC(=C)CC=O
0, 5 ± 2, 6 ± 2, 22 ± 2, 28 ± 2, 31 ± 2, 32 ± 2, 49 ± 2, 62 ± 2, 67 ± 2, 128 ± 2

O=[N+]([O-])OCc1ccco1 < C=C1CC(=O)C1O[N+](=O)[O-] < C#CCC(=O)CO[N+](=O)[O-] < C#CCC1(O[N+](=O)[O-])CO1
0, 102 ± 3, 130 ± 3, 223 ± 3

C[C@@H](C(=O)O)[C@@](F)(Cl)N(C)S < CCC(F)(Cl)N(S)COC=O < C[C@H]1[C@@H](O)OCN(S)[C@]1(F)Cl < C[C@@H](C=O)[C@@](F)(Cl)N(S)CO
0, 43 ± 3, 44 ± 3, 88 ± 3